Calculated relative energies of isomers, kJ/mol (gas phase, electronic energies; best shapes found; ±3 kJ/mol)

| isomer | energy |
|---|---|
| C[C@@H]1N=C(Cl)[C@H](F)OC1=N | 0 |
| C[C@H]1C=NO[C@@H](F)C(Cl)=N1 | 182 |
| CC(=C/N=O)/N=C(/Cl)CF | 251 |
| C[C@H]1[C@H]2NOC(F)=C(Cl)N12 | 303 |